Easiest reactions found, calculated (gas phase, electronic energies; relative to separate molecules)

CNC(C)PC.OC1=C(O)NC1

| product | barrier (kcal/mol) | reaction energy (kcal/mol) |
|---|---|---|
| CN[C@H](C)P(C)[C@@]1(O)NC[C@@H]1O | 39.7 ± 2.2 | -35.6 ± 0.8 |